Calculated reactions and barriers (gas phase, electronic energies; from a machine-learned potential)

C#C[C:1]12NCOC(=NS1)[CH2:2]2 → C#C[C:1]1=S=NC(=[CH2:2])OCN1 (ring opening): broken C1–C2; ΔE = -4.4 ± 0.7 kcal/mol, barrier 36.0 ± 2.2 kcal/mol

C(#[CH:1])[C:2]12CC(=N[S:3]1)OCN2 → C1=[CH:1][S:3]N=C2C[C:2]=1NCO2 ([1,3] shift of a group): broken C2–S3; formed C1–S3; ΔE = -22.4 ± 0.7 kcal/mol, barrier 59.6 ± 0.9 kcal/mol